Computed reactant, transition state and product (gas phase, electronic energies; ±1.3 kcal/mol)

S=C=C1NC2=C(C2)S1 → S=C=C=[NH+]C1=C([S-])C1 (ring opening)

Start (Å)
S 1.57 2.94 2.46
C 0.89 1.88 1.55
C 0.29 1.03 0.74
N 0.91 0.09 -0.14
C 0.09 -1.01 -0.27
C -1.19 -0.83 0.06
C -0.90 -1.42 -1.32
S -1.48 0.78 0.61
H 1.91 0.03 -0.16
H -1.09 -2.47 -1.46
H -1.02 -0.79 -2.20

Saddle point (Å), 18.4 kcal/mol above the start
S 1.35 2.54 3.00
C 1.08 1.72 1.68
C 0.79 1.13 0.59
N 1.02 0.09 -0.23
C 0.11 -0.92 -0.20
C -1.20 -0.62 0.07
C -0.87 -1.41 -1.21
S -1.77 0.82 0.59
H 1.56 0.23 -1.07
H -1.12 -2.46 -1.18
H -0.97 -0.92 -2.17

Product (Å), +7.6 kcal/mol from the start
S 1.27 2.43 2.92
C 1.42 1.48 1.67
C 1.72 0.76 0.67
N 1.20 -0.02 -0.27
C -0.08 -0.32 -0.45
C -1.37 -0.18 -0.05
C -1.06 -1.07 -1.26
S -2.51 0.43 0.94
H 1.84 -0.45 -0.93
H -1.14 -2.15 -1.13
H -1.32 -0.70 -2.25

Bond lengths, start to saddle to product (Å; atoms in order): C3-S8 1.80, 2.58, 4.26